Lowest calculated barriers found (gas phase, electronic energies; products apart; closed-shell steps only; from a machine-learned potential, ±0.6 kcal/mol)

reaction, reaction energy, barrier (kcal/mol)
CCC/C(=N\N)C(C)C=O >> CCC/C(NN)=C(\C)C=O  -1.1  53.1
CCC/C(=N\N)C(C)C=O >> CCC/C(=[NH+]\[NH-])C(C)C=O  +21.2  68.0
CCC/C(=N\N)C(C)C=O >> CC(C#[N+][NH-])C=O.CCC  +47.0  85.5
CCC/C(=N\N)C(C)C=O >> CC(C#N)C=O.CCCN  -5.2  97.8
CO/C=C\C(Cl)=C=O >> CC1(Cl)C=COC1=O  -43.8  43.2
C=C=C(CC)N(CC)OC >> C=C/C(CC)=N\CC.C=O  -37.4  30.0
C=C=C(CC)N(CC)OC >> C=C.C=C/C(CC)=N\OC  -4.5  51.0
O=C1NC2=NOC(F)(CC2)O1 >> O=C(F)CCC1=[N+]([O-])C(=O)N1  -5.0  35.4
O=C1NC2=NOC(F)(CC2)O1 >> O=C1N=C2CCC(F)(ON2)O1  -1.1  48.7
O=C1NC2=NOC(F)(CC2)O1 >> OC1=NC2=NOC(F)(CC2)O1  +12.5  51.1
CC1CC=C(N)NO1 >> C=CC(=N)N.CC=O  -16.5  27.7
CC1CC=C(N)NO1 >> CC1CC=C([NH-])[NH2+]O1  +42.1  57.9
CC1CC=C(N)NO1 >> C/C=C\C=C(\N)NO  +12.1  65.7
CC1CC=C(N)NO1 >> C=CC/C=C(/N)NO  +17.8  72.1
CC(O)OCCBr >> CC=O.OCCBr  +12.7  46.9
CC(O)OCCBr >> Br.C=COC(C)O  +18.3  60.3
CC(O)OCCBr >> C=CO.OCCBr  +22.0  68.8
CC(O)OCCBr >> C=COCCBr.O  +19.9  69.7
CC(O)OCCBr >> C=CBr.CC(O)O  +17.5  75.8
N=C=CONC#CCN >> N=C(C=O)NC#CCN  -78.6  10.7
C=NOCC(=O)CC >> CCC1=CONCO1  +5.9  56.6
C=NOCC(=O)CC >> C/C=C1\CONCO1  +12.6  56.7
C=NOCC(=O)CC >> C#N.CCC(=O)CO  -28.8  57.5
C=NOCC(=O)CC >> C=C(CC)OCN=O  +24.1  58.1